Lowest calculated barriers found (gas phase, no zero-point energy; reactants and products apart)

Reactant: C=CCC(Cl)CC(N)=O
Product: C=CCC(Cl)CC(=N)O
Barrier: 46.2 ± 0.6 kcal/mol
Reaction energy: 11.9 ± 0.6 kcal/mol

Reactant: C=CCC(Cl)CC(N)=O
Product: C[C@H]1C[C@@H](Cl)C=C(N)O1
Barrier: 56.1 ± 0.6 kcal/mol
Reaction energy: 5.8 ± 0.6 kcal/mol

Reactant: C=CCC(Cl)CC(N)=O
Product: C=CC.NC(=O)/C=C\Cl
Barrier: 60.8 ± 0.6 kcal/mol
Reaction energy: 27.2 ± 0.6 kcal/mol

Reactant: C=CCC(Cl)CC(N)=O
Product: C=CCC(Cl)/C=C(\N)O
Barrier: 61.4 ± 0.6 kcal/mol
Reaction energy: 21.5 ± 0.6 kcal/mol

Reactant: C=CCC(Cl)CC(N)=O
Product: N=C1CC(Cl)CCCO1
Barrier: 63.1 ± 0.7 kcal/mol
Reaction energy: 7.0 ± 0.6 kcal/mol

Reactant: C=CCC(Cl)CC(N)=O
Product: C=CCC(C)Cl.N=C=O
Barrier: 86.5 ± 0.6 kcal/mol
Reaction energy: 15.6 ± 0.6 kcal/mol

Reactant: C=CCC(Cl)CC(N)=O
Product: C[C@H]1C[C@@H](Cl)[C@@H]1C(N)=O
Barrier: 86.8 ± 0.6 kcal/mol
Reaction energy: -0.4 ± 0.6 kcal/mol

Reactant: C=C(CO)/C(O)=N\O
Product: C/C(CO)=C(/O)N=O
Barrier: 37.8 ± 0.6 kcal/mol
Reaction energy: 10.0 ± 0.6 kcal/mol

Reactant: C=C(CO)/C(O)=N\O
Product: C=C/C(O)=N\O.C=O
Barrier: 91.9 ± 0.6 kcal/mol
Reaction energy: 18.7 ± 0.6 kcal/mol

Reactant: B1OC2CN2O1.Oc1cnco1
Product: O[C@H]1C=N[C@H](B2O[C@@H]3CN3O2)O1
Barrier: 34.2 ± 0.8 kcal/mol
Reaction energy: -12.2 ± 0.8 kcal/mol

Reactant: B1OC2CN2O1.Oc1cnco1
Product: O[C@]1(B2O[C@H]3CN3O2)C=NCO1
Barrier: 34.9 ± 0.8 kcal/mol
Reaction energy: -12.4 ± 0.8 kcal/mol

Reactant: B1OC2CN2O1.Oc1cnco1
Product: B1OC2CN2O1.O=C=C/N=C\O
Barrier: 55.3 ± 0.8 kcal/mol
Reaction energy: 19.1 ± 0.8 kcal/mol

Reactant: B1OC2CN2O1.Oc1cnco1
Product: O[C@]1([C@@H]2[C@H]3OBON32)C=NCO1
Barrier: 61.0 ± 0.8 kcal/mol
Reaction energy: -10.9 ± 0.8 kcal/mol

Reactant: CC1=C2SC12.CSC1=CCN1
Product: C/C(=[C-]\[S+](C)C1=CCN1)C=S
Barrier: 5.8 ± 0.8 kcal/mol
Reaction energy: -16.7 ± 0.8 kcal/mol

Reactant: C=C/C=C/OC.CC(S)Cl
Product: C/C=C\[C@H](OC)[C@](C)(S)Cl
Barrier: 47.5 ± 2.1 kcal/mol
Reaction energy: -19.7 ± 0.7 kcal/mol

Reactant: C/C=C1/OC1C(C)C
Product: CC(C)[C@H]1C(=O)[C@H]1C
Barrier: 29.4 ± 2.0 kcal/mol
Reaction energy: -6.8 ± 0.3 kcal/mol